Isomers by computed energy, kJ/mol (gas phase, no zero-point energy; best shapes found; from a machine-learned potential, ±9 kJ/mol)

isomer,energy
C[C@H]1C=NS[C@@](O)(CCS)C1,0
CC(/C=N/S)CC(=O)CCS,32
CC1C=C(CCS)OSNC1,73
CC(CN=S)CC(=O)CCS,106